Loss of hydrogen bromide: 10 computed examples (electronic energies, gas phase; products apart; closed-shell steps only; from a machine-learned potential, ±0.6 kcal/mol)

barrier, reaction energy in kcal/mol
- CC(Br)N(C)CN → Br.C=CN(C)CN: 25.8, 22.8
- CC(C#CS)ONCBr → Br.C=NOC(C)C#CS: 29.2, 11.6
- CCCSC(C)(Br)CC → Br.C/C=C(/C)SCCC: 30.8, 18.7
- C[C@H]1CCCO[C@@]1(C)Br → Br.C=C1OCCCC1C: 30.8, 26.8
- CC(C)CC(C)Br → Br.C=CCC(C)C: 52.1, 23.9
- CCCC(F)(Br)C(C)=O → Br.CC/C=C(\F)C(C)=O: 53.1, 17.9
- CCCC(F)(Br)C(C)=O → Br.CC/C=C(/F)C(C)=O: 53.3, 19.9
- NC1NCC(Cl)=C=C1Br → Br.NC1C#CC(Cl)=CN1: 59.5, 30.4
- C[C@]1(Br)[C@H](O)[C@H]1F → Br.CC1=C(O)C1F: 72.6, 27.4
- NC/C(Br)=C(F)/C([SiH3])=C\Br → Br.NC=C=C(F)/C([SiH3])=C\Br: 78.2, 26.7